Isomers by computed energy, kcal/mol (gas phase, no zero-point energy; best shapes found; from a machine-learned potential, ±0.6 kcal/mol)

CN(C=O)C1N=N1 < C/N=C/OC1N=N1 < C/N=C/ON1C=N1
0, 17, 64

CC(S)(C=O)C(=O)C=N < CC1(S)CON=CC1=O < C[C@]12CON=C[C@@]1(O)S2
0, 23, 32

CN(C=O)CC(N)CF < CN1C[C@H](N)[C@H](F)[C@H]1O < CNC[C@H](N)[C@H](F)C=O ≈ C/N=C/[C@H](N)[C@H](F)CO < CNCC(N)/C(F)=C\O < CNC[C@@H]1N[C@@H](O)[C@H]1F
0, 5, 15, 15, 22, 27

CC(O)(CCl)N1CC1 < CC(Cl)(CO)N1CC1 < [CH2-]C(O)(CCl)[NH+]1CC1
0, 1, 66